Calculated reactions, lowest barriers found (electronic energies, gas phase; products apart, ions in contact; machine-learned potential)

# CCC(C)(S)/C(=C\Cl)OOC

| product | barrier (kcal/mol) | reaction energy (kcal/mol) |
|---|---|---|
| C=O.CCC(C)(S)C(=O)CCl | 9 ± 1 | -60 ± 1 |

# CN(CO)OC(O)Cl

| product | barrier (kcal/mol) | reaction energy (kcal/mol) |
|---|---|---|
| CN(CO)OC=O.Cl | 22 ± 1 | 1 ± 1 |
| C=O.CNOC(O)Cl | 47 ± 1 | 23 ± 1 |
| CN(O)CO.O=CCl | 48 ± 1 | 11 ± 1 |
| CN(Cl)CO.O=CO | 53 ± 2 | -12 ± 1 |

# S=NS[C@@]12N[C@@H]1O2

| product | barrier (kcal/mol) | reaction energy (kcal/mol) |
|---|---|---|
| N=C(C=O)SN=S | 3 ± 2 | -72 ± 2 |

# CC(C)(C)CC([O-])(O)OO

| product | barrier (kcal/mol) | reaction energy (kcal/mol) |
|---|---|---|
| CC(C)(C)CC(=O)[O-].OO | 11 ± 1 | -24 ± 1 |
| CC(C)(C)CC(=O)O[O-].O | 14 ± 1 | -7 ± 1 |
| O=C([O-])O.[CH2+]C(C)(C)C.[OH-] | 34 ± 1 | 9 ± 2 |

# C[C@@H]1[C@@H]2SC=C[C@]12C

| product | barrier (kcal/mol) | reaction energy (kcal/mol) |
|---|---|---|
| C=CC1SCC=C1C | 45 ± 1 | -4 ± 1 |
| C/C=C\C(C)=C/C=S | 45 ± 2 | 7 ± 1 |
| CCC1SC=C=C1C | 105 ± 1 | 48 ± 1 |

# CCOC1=NC(Cl)C1

| product | barrier (kcal/mol) | reaction energy (kcal/mol) |
|---|---|---|
| C=C(/N=C/Cl)OCC | 35 ± 1 | 3 ± 1 |
| C=C.O=C1CC(Cl)N1 | 47 ± 1 | 4 ± 1 |
| CCN1C(=O)CC1Cl | 57 ± 1 | -23 ± 1 |
| CCOC1=CC(Cl)N1 | 98 ± 1 | 15 ± 1 |